Calculated reactions, lowest barriers found (electronic energies, gas phase; reactants and products apart; from a machine-learned potential)

reactant: C=C=CC(F)(F)F.[SiH4]
product: C=CC([SiH3])C(F)(F)F
barrier: 42.7 ± 0.6 kcal/mol
reaction energy: -43.1 ± 0.6 kcal/mol

reactant: C=C=CC(F)(F)F.[SiH4]
product: FC(F)(F)/C=C\C[SiH3]
barrier: 45.8 ± 0.6 kcal/mol
reaction energy: -42.7 ± 0.6 kcal/mol

reactant: C=C=CC(F)(F)F.[SiH4]
product: C/C([SiH3])=C\C(F)(F)F
barrier: 52.6 ± 0.6 kcal/mol
reaction energy: -42.4 ± 0.6 kcal/mol

reactant: C=C=CC(F)(F)F.[SiH4]
product: C=C([SiH3])CC(F)(F)F
barrier: 55.6 ± 2.1 kcal/mol
reaction energy: -44.4 ± 0.6 kcal/mol


reactant: C=C=CNC(C)=O.[SiH4]
product: C=C=CNC(C)O[SiH3]
barrier: 38.0 ± 0.6 kcal/mol
reaction energy: -23.4 ± 0.6 kcal/mol

reactant: C=C=CNC(C)=O.[SiH4]
product: C=C([SiH3])C=N.CC=O
barrier: 44.4 ± 0.6 kcal/mol
reaction energy: -8.6 ± 0.6 kcal/mol

reactant: C=C=CNC(C)=O.[SiH4]
product: CC(=O)N/C=C(\C)[SiH3]
barrier: 47.5 ± 2.1 kcal/mol
reaction energy: -47.6 ± 0.6 kcal/mol

reactant: C=C=CNC(C)=O.[SiH4]
product: C=C=CN[SiH3].CC=O
barrier: 48.3 ± 0.6 kcal/mol
reaction energy: -1.2 ± 0.6 kcal/mol

reactant: C=C=CNC(C)=O.[SiH4]
product: CC(=O)N/C=C/C[SiH3]
barrier: 48.4 ± 0.6 kcal/mol
reaction energy: -44.9 ± 0.6 kcal/mol


reactant: C=C=Cc1ccc(C(F)(F)F)cc1.[SiH4]
product: C=C/C=C1/C=CC(C(F)(F)F)=CC1[SiH3]
barrier: 33.2 ± 1.0 kcal/mol
reaction energy: -16.0 ± 1.0 kcal/mol

reactant: C=C=Cc1ccc(C(F)(F)F)cc1.[SiH4]
product: C=C([SiH3])/C=C1/C=CC(C(F)(F)F)=CC1
barrier: 39.6 ± 1.0 kcal/mol
reaction energy: -11.3 ± 1.0 kcal/mol


reactant: C=C=CCF.[SiH4]
product: C=CC([SiH3])CF
barrier: 44.2 ± 0.4 kcal/mol
reaction energy: -40.8 ± 0.4 kcal/mol

reactant: C=C=CCF.[SiH4]
product: FC/C=C\C[SiH3]
barrier: 45.5 ± 0.4 kcal/mol
reaction energy: -41.8 ± 0.4 kcal/mol

reactant: C=C=CCF.[SiH4]
product: C=C([SiH3])CCF
barrier: 52.2 ± 0.4 kcal/mol
reaction energy: -41.8 ± 0.4 kcal/mol

reactant: C=C=CCF.[SiH4]
product: C/C([SiH3])=C/CF
barrier: 53.5 ± 0.5 kcal/mol
reaction energy: -41.6 ± 0.4 kcal/mol

reactant: C=C=CCF.[SiH4]
product: C=C=CC.F[SiH3]
barrier: 58.8 ± 0.5 kcal/mol
reaction energy: -51.7 ± 0.4 kcal/mol


reactant: C=C=CC=O.[SiH4]
product: C=C/C=C\O[SiH3]
barrier: 22.7 ± 0.5 kcal/mol
reaction energy: -54.7 ± 0.4 kcal/mol

reactant: C=C=CC=O.[SiH4]
product: C=C([SiH3])/C=C\O
barrier: 36.9 ± 0.5 kcal/mol
reaction energy: -33.5 ± 0.4 kcal/mol

reactant: C=C=CC=O.[SiH4]
product: C=C=CCO[SiH3]
barrier: 38.0 ± 0.4 kcal/mol
reaction energy: -37.1 ± 0.4 kcal/mol

reactant: C=C=CC=O.[SiH4]
product: O=C/C=C\C[SiH3]
barrier: 40.3 ± 2.0 kcal/mol
reaction energy: -41.4 ± 0.4 kcal/mol


reactant: C=C=Cc1ccco1.[SiH4]
product: C=C/C=C1/OC=CC1[SiH3]
barrier: 28.2 ± 0.6 kcal/mol
reaction energy: -28.0 ± 0.6 kcal/mol

reactant: C=C=Cc1ccco1.[SiH4]
product: C=C([SiH3])/C=C1\CC=CO1
barrier: 34.8 ± 0.6 kcal/mol
reaction energy: -26.2 ± 0.6 kcal/mol

reactant: C=C=Cc1ccco1.[SiH4]
product: C=C=C[C@H]1C=C[C@H]([SiH3])O1
barrier: 39.1 ± 0.6 kcal/mol
reaction energy: -2.4 ± 0.6 kcal/mol

reactant: C=C=Cc1ccco1.[SiH4]
product: C/C([SiH3])=C\c1ccco1
barrier: 47.2 ± 2.1 kcal/mol
reaction energy: -44.0 ± 0.6 kcal/mol

reactant: C=C=Cc1ccco1.[SiH4]
product: C=C([SiH3])/C=C1/CC=CO1
barrier: 56.5 ± 0.7 kcal/mol
reaction energy: -27.6 ± 0.6 kcal/mol


reactant: C=C=C.[SiH4]
product: C=CC[SiH3]
barrier: 53.0 ± 0.3 kcal/mol
reaction energy: -42.0 ± 0.3 kcal/mol

reactant: C=C=C.[SiH4]
product: C=C(C)[SiH3]
barrier: 53.4 ± 0.3 kcal/mol
reaction energy: -42.6 ± 0.3 kcal/mol

reactant: C=C=C.[SiH4]
product: C=C=C[SiH3].[H][H]
barrier: 72.1 ± 0.3 kcal/mol
reaction energy: 1.7 ± 0.3 kcal/mol


reactant: C=C=CB(O)O.[SiH4]
product: C=C=CB(O)O[SiH3].[H][H]
barrier: 42.6 ± 0.5 kcal/mol
reaction energy: -16.6 ± 0.5 kcal/mol

reactant: C=C=CB(O)O.[SiH4]
product: OB(O)/C=C\C[SiH3]
barrier: 44.2 ± 2.1 kcal/mol
reaction energy: -38.4 ± 0.5 kcal/mol

reactant: C=C=CB(O)O.[SiH4]
product: C/C([SiH3])=C/B(O)O
barrier: 56.1 ± 0.5 kcal/mol
reaction energy: -37.4 ± 0.5 kcal/mol

reactant: C=C=CB(O)O.[SiH4]
product: C=C=CB(O)[SiH3].O
barrier: 63.3 ± 0.5 kcal/mol
reaction energy: 36.2 ± 0.5 kcal/mol

reactant: C=C=CB(O)O.[SiH4]
product: C=C=C.OB(O)[SiH3]
barrier: 65.0 ± 0.5 kcal/mol
reaction energy: 14.9 ± 0.5 kcal/mol